Calculated reactions, lowest barriers found (electronic energies, gas phase; products apart; machine-learned potential)

reaction, barrier, reaction energy (kcal/mol)
N#CCN1OS1>>N#CCN=S=O  19.5 ± 2.0  -58.9 ± 0.4
N#CCN1OS1>>N#CC[N+](=O)[S-]  25.3 ± 2.1  -24.5 ± 0.4
C=NN=C=C(C)C(=O)C#N>>C#N.CC(C#N)C(=O)C#N  25.6 ± 0.7  -30.1 ± 0.7
C=NN=C=C(C)C(=O)C#N>>C#[N+]/N=C/C(C)=C(\[O-])C#N  57.0 ± 0.7  +12.9 ± 0.7
C=NN=C=C(C)C(=O)C#N>>C=C([C]/N=N/C)C(=O)C#N  67.4 ± 0.7  +18.2 ± 0.7